Ring opening, calculated reaction energy and barrier (electronic energies, gas phase)

reaction energy, barrier in kJ/mol
ONC1=COC1Br → O=C/C(=C\Br)NO: -120 ± 2, 139 ± 2
CC1(O)C(F)=C1S → C/C(O)=C(/S)[C]F: +10 ± 2, 88 ± 2
NC(=O)[C@@H]1C[C@@H]1N=S → N/C([O-])=C\CC=[N+]=S: +62 ± 9, 84 ± 9
O=CSC1=CN(CO)C1 → C=C(/C=N/CO)SC=O: -66 ± 3, 134 ± 3